Loss of water: 6 computed examples (electronic energies, gas phase; closed-shell steps only; from a machine-learned potential)

(barrier; kJ/mol)
- C[C@@H](N)[C@](O)(P)S → CC(N)C(P)=S.O: 166 ± 2
- CCCOC(O)O → CCCOC=O.O: 179 ± 1
- N[C@@H]1CC(=O)[C@H]1NO → N=C1C(=O)CC1N.O: 232 ± 2
- C[C@@H]1OCN[C@@]1(C)[C@H](O)NP → C[C@@H]1OCN[C@@]1(C)/C=N/P.O: 239 ± 3
- CC(S)OP(C)O → C=POC(C)S.O: 285 ± 2
- CO[P+](O)(O)O[B-](F)(F)F → O.O[P+]1(O[B-](F)(F)F)CO1: 380 ± 3